Calculated reactions and barriers (electronic energies, gas phase; reactants and products apart; closed-shell steps only; machine-learned potential)

reactant: COc1n(S)s[nH:3][o:2][n:1]1
product: COC1=[N:1][NH+:3]([O-:2])SN1S
bonds: broken N1–O2; formed N1–N3
barrier: 1.10 ± 0.09 eV
reaction energy: -0.13 ± 0.03 eV

reactant: Sn1s[nH]o[n:3]c1[O:2][CH3:1]
product: Sn1s[nH]o[n:3]([CH3:1])c1=[O:2]
bonds: broken C1–O2; formed C1–N3
barrier: 2.47 ± 0.03 eV
reaction energy: -0.59 ± 0.03 eV

reactant: C[C@H:1]1N=C[N:2](C)[CH2:3][C@@H:4]1CF
product: C/[CH:1]=N/C=[N:2]/C.FC[CH:4]=[CH2:3]
bonds: broken C1–C4, N2–C3
barrier: 2.75 ± 0.03 eV
reaction energy: 1.80 ± 0.03 eV

reactant: CN1C=[N:3][C@H:2]([CH3:1])[C@@H](CF)C1
product: CN(C=[NH:3])CC(CF)[CH:2]=[CH2:1]
bonds: broken C1–H4, C2–N3; formed N3–H4
barrier: 2.99 ± 0.03 eV
reaction energy: 0.73 ± 0.03 eV

reactant: C[C@H:1]1N=C[N:2]([CH3:3])C[C@@H]1CF
product: C[C:1]1=NC=[N:2]CC1CF.[CH4:3]
bonds: broken C1–H4, N2–C3; formed C3–H4
barrier: 3.64 ± 0.03 eV
reaction energy: 0.55 ± 0.03 eV

reactant: CN1C[C@H:3]([CH2:4]F)[C@@H:1](C)N=[CH:2]1
product: CN(C/[CH:3]=[CH:4]\F)[CH2:2]/N=[CH:1]\C
bonds: broken C1–C3, C4–H5; formed C2–H5
barrier: 3.74 ± 0.03 eV
reaction energy: 1.56 ± 0.03 eV

reactant: C[C@H]1N=[CH:1][N:2](C)[CH2:3][C@@H]1CF
product: C[C@@H](N=[CH2:1])[C@@H](CF)/[CH:3]=[N:2]/C
bonds: broken C1–N2, C3–H4; formed C1–H4
barrier: 4.14 ± 0.09 eV
reaction energy: 0.98 ± 0.03 eV

reactant: C=C(S)[SH:3].CC[CH:1](Cl)[Cl:2]
product: C=C(S)[S:3][CH:1](Cl)CC.[ClH:2]
bonds: broken C1–Cl2, S3–H4; formed C1–S3, Cl2–H4
barrier: 2.37 ± 0.03 eV
reaction energy: -0.26 ± 0.03 eV

reactant: CC[CH:1](Cl)Cl.S[C:3](S)=[CH2:2]
product: CC[C:1](Cl)(Cl)[C:3](S)(S)[CH3:2]
bonds: broken C1–H4; formed C1–C3, H4–C2
barrier: 3.02 ± 0.03 eV
reaction energy: -0.93 ± 0.03 eV

reactant: CC[CH:1](Cl)Cl.S[C:3](S)=[CH2:2]
product: CC[C:1](Cl)(Cl)[CH2:2][CH:3](S)S
bonds: broken C1–H4; formed C1–C2, H4–C3
barrier: 3.56 ± 0.03 eV
reaction energy: -0.94 ± 0.03 eV

reactant: N[C@H]1CC(Br)=C(N=S)[C@@:2]1([CH3:1])[Cl:3]
product: NC1CC(Br)=C(N=S)[C:2]1=[CH2:1].[ClH:3]
bonds: broken C1–H4, C2–Cl3; formed Cl3–H4
barrier: 1.83 ± 0.09 eV
reaction energy: 0.90 ± 0.09 eV

reactant: N[C@H]1CC(Br)=C(N=[S:2])[C@]1(Cl)[CH3:1]
product: NC1CC(Br)=C2[N-][SH+:2][CH2:1]C21Cl
bonds: broken C1–H3; formed C1–S2, S2–H3
barrier: 2.08 ± 0.09 eV
reaction energy: 0.40 ± 0.09 eV

reactant: N[C@H]1CC(Br)=[C:3](N=[S:4])[C@:2]1(Cl)[CH3:1]
product: NC(CC(Br)=[C:3]=N[SH:4])[C:2](Cl)=[CH2:1]
bonds: broken C1–H5, C2–C3; formed S4–H5
barrier: 2.24 ± 0.09 eV
reaction energy: 0.80 ± 0.09 eV

reactant: N[C@@H]1[C@@:2](Cl)([CH3:1])C(N=S)=C(Br)[CH2:3]1
product: NC1[C:2](Cl)=C(N=S)C(Br)=[CH:3]1.[CH4:1]
bonds: broken C1–C2, C3–H4; formed C1–H4
barrier: 3.66 ± 0.09 eV
reaction energy: 1.18 ± 0.09 eV

reactant: C[C@@]1(Cl)C(N=S)=C(Br)[CH2:1][C@@H:2]1[NH2:3]
product: CC(Cl)(/C(N=S)=C(/Br)[CH3:1])[CH:2]=[NH:3]
bonds: broken C1–C2, N3–H4; formed C1–H4
barrier: 4.45 ± 0.09 eV
reaction energy: 1.05 ± 0.09 eV

reactant: N=C1CCSC2=C1[S:1][CH2:2]N2
product: N=C1CCSC([NH+]=[CH2:2])=C1[S-:1]
bonds: broken S1–C2
barrier: 1.89 ± 0.03 eV
reaction energy: 0.96 ± 0.03 eV

reactant: N=C1CCSC2=[C:1]1S[CH2:2]N2
product: N=C1CCSC2=[NH+][CH-:2]S[CH:1]12
bonds: broken C2–H3; formed C1–H3
barrier: 2.78 ± 0.03 eV
reaction energy: 1.38 ± 0.03 eV

reactant: N=[C:1]1C2=C(NCS2)[S:4][CH2:3][CH2:2]1
product: N=[C:1]=C1SCNC1=[S:4].[CH2:2]=[CH2:3]
bonds: broken C1–C2, C3–S4
barrier: 2.82 ± 0.03 eV
reaction energy: 1.95 ± 0.03 eV

reactant: N=C1CC[S:1]C2=C1SC[NH:2]2
product: [NH-]C1=C2SC[N:2]=C2[SH+:1]CC1
bonds: broken N2–H3; formed S1–H3
barrier: 2.95 ± 0.03 eV
reaction energy: 2.40 ± 0.03 eV

reactant: N=C1[CH2:1][CH2:2][S:3]C2=[C:4]1SCN2
product: N=C([CH:1]=[CH2:2])[CH:4]1SCNC1=[S:3]
bonds: broken C1–H5, C2–S3; formed C4–H5
barrier: 3.49 ± 0.03 eV
reaction energy: 0.47 ± 0.03 eV

reactant: C=[C:1]1C=C(O)[O:2][CH:3]2COC[N:4]12
product: C1OC[N:4]=[CH:3]1.C=[C:1]=CC(O)=[O:2]
bonds: broken C1–N4, O2–C3
barrier: 1.50 ± 0.03 eV
reaction energy: 0.92 ± 0.04 eV

reactant: OC1=CC(=[CH2:1])N2COC[CH:3]2[O:2]1
product: OC(/C=C1\N2COC[CH:3]2[CH2:1]1)=[O:2]
bonds: broken O2–C3; formed C1–C3
barrier: 1.67 ± 0.03 eV
reaction energy: -0.39 ± 0.03 eV

reactant: C=C1C=[C:1]([OH:2])[O:3]C2COCN12
product: C=C(C=[C:1]=[O:2])N1COCC1[OH:3]
bonds: broken C1–O3, O2–H4; formed O3–H4
barrier: 2.09 ± 0.03 eV
reaction energy: 0.64 ± 0.03 eV

reactant: C=C1N2CO[CH2:4][CH:3]2[O:2]C(O)=[CH:1]1
product: C=C(N1CO[CH:4]=[CH:3]1)[CH2:1]C(O)=[O:2]
bonds: broken O2–C3, C4–H5; formed C1–H5
barrier: 2.47 ± 0.03 eV
reaction energy: -0.17 ± 0.03 eV

reactant: OC1=CC(=[CH2:1])N2C(CO[CH2:2]2)O1
product: OC1=C[C-]([CH3:1])[N+]2=[CH:2]OCC2O1
bonds: broken C2–H3; formed C1–H3
barrier: 3.46 ± 0.09 eV
reaction energy: 1.47 ± 0.04 eV

reactant: O[C:2]1=CC(=[CH2:1])N2COCC2O1
product: O[C@@:2]12C=C(N3COC[C@@H]3O1)[CH2:1]2
bonds: formed C1–C2
barrier: 3.46 ± 0.03 eV
reaction energy: 2.84 ± 0.03 eV